Easiest computed reactions found for CC(=O)OCC#N, by partner (gas phase, electronic energies; reactants and products apart; machine-learned potential, ±3 kJ/mol)

| partner | products | barrier (kJ/mol) | reaction energy (kJ/mol) |
|---|---|---|---|
| hydrogen chloride | CC(O)(Cl)OCC#N | 104 | +23 |
| phosphaethene | CPN=C=COC(C)=O | 113 | -26 |
| boron trifluoride | CC(=O)OC/C(F)=N/B(F)F | 144 | +45 |
| methanethiol | CSC(C)(O)OCC#N | 177 | +12 |
| methylamine | CNC(C)=O.N#CCO | 112 | -15 |